Computed barriers and reaction energies (electronic energies, gas phase; products apart; from a machine-learned potential, ±2 kJ/mol)

reactant: C1=N[C:3](=[S:4])[CH:2]([NH2:1])C1
product: C1=N[CH:3]([SH:4])[C:2](=[NH:1])C1
bonds: broken N1–H5, C2–H6; formed C3–H6, S4–H5
barrier: 166 kJ/mol
reaction energy: +8 kJ/mol

reactant: S=C1N=C[CH2:2]C1[NH2:1]
product: [S-]C1=NC=[CH:2]C1[NH3+:1]
bonds: broken C2–H3; formed N1–H3
barrier: 199 kJ/mol
reaction energy: +76 kJ/mol

reactant: C1=N[C:2](=[S:3])C([NH2:1])C1
product: C1=N[C@@:2]2([SH:3])[C@@H](C1)[NH:1]2
bonds: broken N1–H4; formed N1–C2, S3–H4
barrier: 227 kJ/mol
reaction energy: +76 kJ/mol

reactant: NC1C(=[S:2])N=C[CH2:1]1
product: NC1C([SH:2])=NC=[CH:1]1
bonds: broken C1–H3; formed S2–H3
barrier: 307 kJ/mol
reaction energy: +14 kJ/mol

---

reactant: C[C@@H]1CO[C@@:2]([BH:1]C)([CH2:3]C)C1
product: CC1CO/[C:2](=[CH:3]\C)C1.C[BH2:1]
bonds: broken B1–C2, C3–H4; formed B1–H4
barrier: 118 kJ/mol
reaction energy: +113 kJ/mol

reactant: CB[C@:1]1(CC)[CH2:2][C@H](C)C[O:3]1
product: CB/[C:1](CC)=[CH:2]/C(C)C[OH:3]
bonds: broken C1–O3, C2–H4; formed O3–H4
barrier: 342 kJ/mol
reaction energy: +21 kJ/mol